Easiest reactions found, calculated (electronic energies, gas phase; from a machine-learned potential, ±0.6 kcal/mol)

Reactions of O=C1O[C@@]23B[C@@H]2[C@@H]13
1. O=C=[BH-]/C=C/C#[O+]; energy change -40 kcal/mol   barrier 16 kcal/mol